Loss of ethanol: 4 computed examples (gas phase, electronic energies; products apart; closed-shell steps only; ±1.8 kJ/mol)

(reaction energy; kJ/mol)
CCOC(C)(C=O)C=O | CC(=C=O)C=O.CCO | 27
CCOC1CSC1 | C1=CSC1.CCO | 88
CC[Si](C)(C)C(C)O | C=[Si](C)CC.CCO | 204
CCOC(C)(C=O)C=O | C=C(C=O)C=O.CCO | 55